Easiest reactions found, calculated (electronic energies, gas phase; products apart; machine-learned potential, ±0.5 kcal/mol)

reaction, barrier, reaction energy (kcal/mol)
CC1(C=O)NPN1 >> CC(=N)C=O.N=P  37.0  24.7
CC1(C=O)NPN1 >> C[C@@]12NPN[C@@H]1O2  37.2  -4.8
CC1(C=O)NPN1 >> C=C(C=O)NPN  69.1  -16.6